Computed reactions, easiest found (gas phase, electronic energies; relative to separate molecules; products apart, ions in contact; closed-shell steps only)

From CNC(F)N=O.COC(O)OCl
→ CNC(F)N=O.COC=O.OCl: Ea = 79 ± 4 kJ/mol, reaction energy 7 ± 4 kJ/mol
→ CN[C@H](F)N(O)O[C@@H](OC)OCl: Ea = 226 ± 4 kJ/mol, reaction energy 28 ± 4 kJ/mol
From C1=C[SiH2]NN=1.PC12NP1(S)=C2Cl
→ SP1NC(PN2C=C[SiH2]N2)=C1Cl: Ea = -4 ± 9 kJ/mol, reaction energy -315 ± 4 kJ/mol
→ C1=C[SiH2]N[N-]1.P=C1[NH+]=P(S)=C1Cl: Ea = -3 ± 9 kJ/mol, reaction energy -147 ± 9 kJ/mol
From C=C(OCN)C1(C#N)CC1
→ C=N.CC(=O)C1(C#N)CC1: Ea = 141 ± 3 kJ/mol, reaction energy 16 ± 3 kJ/mol
→ NCOC1=CN[C]C12CC2: Ea = 398 ± 3 kJ/mol, reaction energy 140 ± 3 kJ/mol
From C[C@H]1C[C@H](C)[Si@@H](CN)C1
→ C[C@H]1C[C@H](C)[Si@@](C)(N)C1: Ea = 309 ± 3 kJ/mol, reaction energy -148 ± 3 kJ/mol
→ CCCC(C)C/[SiH]=C/N: Ea = 391 ± 3 kJ/mol, reaction energy 169 ± 3 kJ/mol
→ C/C(CC(C)C)=[SiH]\CN: Ea = 419 ± 3 kJ/mol, reaction energy 175 ± 3 kJ/mol
From CCCC(C)=C=COC(C)O
→ CC=O.CCC/C(C)=C/C=O: Ea = 124 ± 2 kJ/mol, reaction energy -48 ± 2 kJ/mol
→ CC=O.CCCC(C)=C=CO: Ea = 202 ± 2 kJ/mol, reaction energy 58 ± 2 kJ/mol
→ C=CO.CCC/C(C)=C\C=O: Ea = 206 ± 2 kJ/mol, reaction energy -10 ± 2 kJ/mol
→ CCC[C@H](C)C1=CO[C@@H](C)O1: Ea = 255 ± 2 kJ/mol, reaction energy -89 ± 2 kJ/mol
→ C=CO.CCCC(C)=C=CO: Ea = 267 ± 2 kJ/mol, reaction energy 97 ± 2 kJ/mol
→ CC1=C[C@H](O[C@H](C)O)[C@H](C)C1: Ea = 421 ± 2 kJ/mol, reaction energy -131 ± 2 kJ/mol
From C=NOCCN.C=NSCN=S
→ C=NOCCNSNCSN=C: Ea = 86 ± 9 kJ/mol, reaction energy -126 ± 9 kJ/mol
→ C=NS/C=N\SN(C)OCCN: Ea = 90 ± 9 kJ/mol, reaction energy -131 ± 9 kJ/mol
From C[C@](O)([SiH3])[C@@](O)(F)C(=O)CO
→ CC(O)([SiH3])C(=O)C(=O)CO.F: Ea = 155 ± 3 kJ/mol, reaction energy 51 ± 3 kJ/mol
From CN(/C=C/O)NC(N)=O
→ C/N=C\C(O)OC(=N)N: Ea = 157 ± 3 kJ/mol, reaction energy -59 ± 3 kJ/mol
→ CN(/C=C/O)/N=C(/[NH3+])[O-]: Ea = 207 ± 3 kJ/mol, reaction energy 133 ± 3 kJ/mol
→ CN(/C=C/O)[NH2+]C(=N)[O-]: Ea = 207 ± 3 kJ/mol, reaction energy 136 ± 3 kJ/mol
→ CN1CC(O)NC(=O)N1: Ea = 302 ± 3 kJ/mol, reaction energy -82 ± 3 kJ/mol
From CCCC1C=N1.S=CC12C=C1O2
→ CCCC1=CN1[C@H](S)[C@]12C=C1O2: Ea = 83 ± 4 kJ/mol, reaction energy 29 ± 4 kJ/mol
From CN(C)[C@]12NC[C@H](N1)S2
→ CN(C)C1=[NH+]C([S-])CN1: Ea = 9 ± 3 kJ/mol, reaction energy -61 ± 3 kJ/mol
→ CN(C)C(=S)NCC=N: Ea = 94 ± 3 kJ/mol, reaction energy -113 ± 3 kJ/mol
→ CN(C)C(=S)N/C=C\N: Ea = 331 ± 3 kJ/mol, reaction energy -101 ± 3 kJ/mol
From C/C=C(\OC=O)C(C)C[SiH2]N
→ C/C=C1\O[Si@H](N)C[C@H]1C.C=O: Ea = 176 ± 3 kJ/mol, reaction energy -61 ± 3 kJ/mol
→ C[C@@H](C=O)C(=O)[C@H](C)C[SiH2]N: Ea = 215 ± 3 kJ/mol, reaction energy -11 ± 3 kJ/mol
→ CC=C=C(C)C[SiH2]N.O=CO: Ea = 258 ± 3 kJ/mol, reaction energy 102 ± 3 kJ/mol
→ C=CC(=O)C(C)C[SiH2]N.C=O: Ea = 269 ± 3 kJ/mol, reaction energy 119 ± 3 kJ/mol
→ C/C=C/[C@H](C)C[Si@@H](N)OC=O: Ea = 279 ± 3 kJ/mol, reaction energy -179 ± 3 kJ/mol
From C/N=C1/CCOC1(C)F
→ C=C1OCC/C1=N/C.F: Ea = 211 ± 3 kJ/mol, reaction energy 78 ± 3 kJ/mol
→ C=NC1=C(C)OCC1.F: Ea = 250 ± 3 kJ/mol, reaction energy 61 ± 3 kJ/mol
→ CNC1=CCOC1(C)F: Ea = 300 ± 3 kJ/mol, reaction energy -8 ± 3 kJ/mol
→ C=C(F)/C(CCO)=N\C: Ea = 321 ± 3 kJ/mol, reaction energy 76 ± 3 kJ/mol
→ C/N=C(/CCF)C(C)=O: Ea = 322 ± 3 kJ/mol, reaction energy 30 ± 3 kJ/mol
→ C.C=NC1=C(F)OCC1: Ea = 364 ± 3 kJ/mol, reaction energy 134 ± 3 kJ/mol